Calculated relative energies of isomers, kJ/mol (electronic energies, gas phase; best shapes found; from a machine-learned potential, ±2 kJ/mol)

isomer,energy
CC1=CN(C)C(=S)C1,0
C=C(C)C(C)N=C=S,38
CC1=CN(C)[C@H]2S[C@@H]12,71
CC1C=C([S-])[N+](C)=C1,114

---

isomer,energy
CNC1=CC[C@H](O)[C@@H]1F,0
C/N=C1/CC[C@H](O)[C@@H]1F,4
CN/C(=C\F)CCC=O,52